Easiest reactions found, calculated (gas phase, no zero-point energy; products apart, ions in contact; machine-learned potential)

**C=C(Cl)ONC(C)(C)N**

| product | barrier (kcal/mol) | reaction energy (kcal/mol) | kind |
|---|---|---|---|
| CC(C)(N)NCC(=O)Cl | 31.0 ± 2.1 | -52.1 ± 0.6 | [1,3] shift of a group |
| C=C([O-])Cl.CNC(C)=[NH2+] | 48.5 ± 0.7 | -35.0 ± 0.6 |  |
| C=C(Cl)ON=C(C)C.N | 51.0 ± 0.6 | 5.0 ± 0.6 | loss of ammonia |
| C=C(Cl)O[N-]C(C)(C)[NH3+] | 54.8 ± 0.6 | 51.6 ± 0.6 | [1,3] hydrogen shift |
| C=C(Cl)ON.CC(C)=N | 64.8 ± 0.6 | 18.9 ± 0.6 |  |
| C#CCl.CC(C)(N)NO | 84.6 ± 0.6 | 39.9 ± 0.6 |  |